Loss of hydrogen bromide: 12 computed examples (electronic energies, gas phase; products apart; closed-shell steps only; machine-learned potential, ±0.6 kcal/mol)

(reaction energy; kcal/mol)
- CC[C@@]1(Br)OC[C@@H](C)[C@H]1N → Br.C/C=C1\OC[C@@H](C)[C@H]1N: 21.1
- CC1=CSCC1Br → Br.Cc1ccsc1: 2.4
- C=C1C=C[C@@H](Br)[C@@H]1S → Br.C=C1C=CC=C1S: 15.6
- CC1(Br)COC(=O)O1 → Br.C=C1COC(=O)O1: 21.5
- F[C@@]12CC[C@H](Br)[C@@H]1C2 → Br.FC1=CCC=CC1: 3.0
- CC1(Br)COC(=O)O1 → Br.Cc1coc(=O)o1: 17.3
- F[C@@]12CC[C@H](Br)[C@@H]1C2 → Br.F[C@@]12CC=C[C@@H]1C2: 18.5
- C=C1OC(Br)/C1=N\C → Br.C=NC1=COC1=C: 29.3
- OC1=C(S)C(Br)C1 → Br.OC1=C(S)C=C1: 62.9
- N=C(O)COCCBr → Br.C=COCC(=N)O: 16.7
- CC(C)=C(Br)C(C)F → Br.CC(C)=C=C(C)F: 30.9
- CC1=NC(Br)=C(C)CS1 → Br.C=C1N=C=C(C)CS1: 58.3